Ring closure (ring of 6): 4 computed examples (electronic energies, gas phase; ±0.6 kcal/mol)

(barrier, reaction energy; kcal/mol)
- CC(=O)/[O+]=C(C)\C=C\CC(=O)O → CC1=CC(CC(=O)O)[O+]=C(C)O1: 9.3, -13.4
- NC/C=C(N)\C=C\O → NC1=CC[NH2+]C(O)[CH-]1: 33.6, 26.9
- C=C=C(N=C)C(Cl)=C=C=C=S → C=NC1=C(Cl)C#CC(=S)C1=C: 33.0, -6.3
- C=C=C(C#CC(=C)F)SC → C=C1CC(F)=C=C=C1SC: 49.3, 13.4